Calculated reactions (gas phase, no zero-point energy; relative to separate molecules; closed-shell steps only)

From C=C(C(CC)CN)C(C)(C)O

| product | barrier (eV) | kind |
|---|---|---|
| C=N.CC/C=C(\C)C(C)(C)O | 2.30 ± 0.03 |  |
| C=CC(CC)CN.CC(C)=O | 3.73 ± 0.03 | loss of acetone |
| C.C=C(C(C)=O)C(CC)CN | 3.85 ± 0.03 | loss of methane |
| C=C(CCC)C(C)(C)O.C=N | 4.17 ± 0.03 |  |

From O=CC12CN(C1)O2

| product | barrier (eV) | kind |
|---|---|---|
| C=NCC(=O)C=O | 0.92 ± 0.10 |  |
| OC12CN1C2.[C-]#[O+] | 1.69 ± 0.02 | loss of carbon monoxide |
| O=CC1(O)C=NC1 | 3.09 ± 0.02 |  |

From CC(C)(C)CC(O)c1ccccc1

| product | barrier (eV) | kind |
|---|---|---|
| CC(C)(C)/C=C/c1ccccc1.O | 2.99 ± 0.02 | loss of water |
| CC(C)(C)CC=O.c1ccccc1 | 3.76 ± 0.02 |  |

From C=C=COc1ccccc1.NO

| product | barrier (eV) | kind |
|---|---|---|
| [CH2-]/C(=C/Oc1ccccc1)[NH2+]O | 0.98 ± 0.04 | addition |
| NOC/C=C/Oc1ccccc1 | 2.10 ± 0.04 | addition |
| C/C(=C\Oc1ccccc1)ON | 2.24 ± 0.04 | addition |